Easiest reactions found, calculated (gas phase, electronic energies; products in contact; machine-learned potential)

Reactions of CC(=[NH2+])CO

| product | barrier (kJ/mol) | reaction energy (kJ/mol) |
|---|---|---|
| C[C@@H]1[NH2+][C@@H]1O | 182 ± 1 | +91 ± 1 |
| C=C(N)C[OH2+] | 204 ± 2 | +191 ± 1 |
| CC1([NH3+])CO1 | 247 ± 1 | +122 ± 1 |
| CC(=N)C[OH2+] | 256 ± 1 | +220 ± 1 |
| C/C(N)=C\[OH2+] | 301 ± 2 | +186 ± 2 |
| CC(=N)C=[OH+].[H][H] | 347 ± 1 | +279 ± 1 |
| C=O.CC=[NH2+] | 358 ± 2 | +62 ± 1 |
| C=C([NH3+])CO | 360 ± 2 | +73 ± 1 |
| CC(=[NH2+])C=O.[H][H] | 435 ± 1 | +171 ± 2 |
| COC(C)=[NH2+] | 572 ± 2 | -3 ± 1 |


Reactions of [NH2+]=C(O)CCO

| product | barrier (kJ/mol) | reaction energy (kJ/mol) |
|---|---|---|
| N=C(O)CC[OH2+] | 174 ± 2 | +133 ± 2 |
| C=CC(=[NH2+])O.O | 221 ± 2 | +17 ± 2 |
| C=C([NH3+])O.C=O | 227 ± 2 | +133 ± 2 |
| [NH3+]C1(O)CCO1 | 241 ± 2 | +100 ± 2 |
| N=C([OH2+])CCO | 260 ± 2 | +199 ± 2 |
| O.[NH2+]=C1CCO1 | 267 ± 2 | +64 ± 2 |


Reactions of [NH2+]=CCc1ccco1

| product | barrier (kJ/mol) | reaction energy (kJ/mol) |
|---|---|---|
| NC/C=C1\C=CC=[O+]1 | 148 ± 2 | +74 ± 2 |
| N/C=C\C1C=CC=[O+]1 | 209 ± 3 | +87 ± 2 |
| N/C=C\c1ccc[oH+]1 | 256 ± 2 | +168 ± 2 |
| N=CCc1ccc[oH+]1 | 257 ± 2 | +223 ± 2 |


Reactions of CS(=O)CC(=[NH2+])c1cccs1

| product | barrier (kJ/mol) | reaction energy (kJ/mol) |
|---|---|---|
| C[S+](O)CC(=N)c1cccs1 | 134 ± 3 | +95 ± 3 |
| C[S+](O)/C=C(\N)c1cccs1 | 172 ± 3 | +29 ± 3 |
| CS(=O)CC(=N)c1ccc[sH+]1 | 240 ± 3 | +204 ± 3 |


Reactions of C=CCC(=[NH2+])CCC(=O)O

| product | barrier (kJ/mol) | reaction energy (kJ/mol) |
|---|---|---|
| C=CC/C(N)=C/CC(O)=[OH+] | 149 ± 3 | +134 ± 3 |
| C=CCC(=N)CCC(O)=[OH+] | 191 ± 3 | +175 ± 3 |
| C=CCC1=[NH+]C(=O)CC1.O | 194 ± 3 | +58 ± 3 |
| C=CCC1([NH3+])CC=C(O)O1 | 212 ± 3 | +127 ± 3 |
| C=CCC(=[NH2+])CC=C=O.O | 342 ± 3 | +160 ± 3 |
| C=CCC(=[NH2+])CC.O=C=O | 377 ± 3 | -10 ± 3 |


Reactions of C=CCC(=[NH2+])[SiH3]

| product | barrier (kJ/mol) | reaction energy (kJ/mol) |
|---|---|---|
| C=CC.[NH+]#C[SiH3] | 179 ± 2 | +121 ± 2 |
| CC1CC([SiH3])=[NH+]1 | 184 ± 2 | +16 ± 2 |
| C[C@@H]1C[C@@]12[NH2+][SiH2]2 | 200 ± 2 | +42 ± 2 |
| [SiH3]C1=[NH+]CCC1 | 233 ± 2 | -82 ± 2 |
| [SiH2]=C1CCC[NH2+]1 | 249 ± 9 | +47 ± 2 |